Computed reactant, transition state and product (electronic energies, gas phase; from a machine-learned potential, ±1.3 kJ/mol)

O=C1C=C(OCO)C1 → C=O.O=C1CC(=O)C1 (loss of formaldehyde)

Reactant (Å):
O 3.10 -0.49 -1.02
C 2.05 -0.19 -0.53
C 0.70 -0.79 -0.42
C 0.27 0.29 0.28
O -0.86 0.67 0.83
C -1.95 -0.24 0.62
O -2.44 -0.17 -0.67
C 1.57 1.06 0.27
H 0.27 -1.72 -0.76
H -1.60 -1.24 0.88
H -2.74 0.09 1.28
H -1.81 -0.58 -1.28
H 1.56 1.99 -0.30
H 2.04 1.20 1.23

Transition state (Å), 154 kJ/mol above it:
O 1.45 2.62 0.65
C 1.10 1.50 0.40
C -0.01 0.61 0.85
C 0.50 -0.43 0.01
O 0.02 -1.52 -0.35
C -1.88 -1.25 -0.30
O -2.06 -0.02 -0.51
C 1.66 0.40 -0.54
H -0.51 0.56 1.81
H -2.04 -1.94 -1.13
H -1.96 -1.66 0.70
H -1.17 0.59 0.11
H 2.63 0.03 -0.21
H 1.67 0.60 -1.61

Product (Å), at 28 kJ/mol:
O 1.64 2.65 0.68
C 1.26 1.55 0.41
C 0.03 0.73 0.81
C 0.64 -0.41 -0.01
O 0.30 -1.54 -0.22
C -2.50 -1.43 -0.48
O -2.65 -0.25 -0.69
C 1.84 0.43 -0.47
H -0.07 0.53 1.88
H -2.38 -2.15 -1.30
H -2.46 -1.83 0.54
H -0.91 1.10 0.42
H 2.81 0.04 -0.16
H 1.86 0.65 -1.53

Changing bonds at start, saddle and product (Å; atoms numbered as listed): O5-C6 1.43, 1.92, 2.81; O7-H12 0.96, 1.25, 2.47; C3-H12 2.67, 1.37, 1.09